Easiest reactions found, calculated (electronic energies, gas phase; reactants and products apart)

reaction, barrier, reaction energy (kcal/mol)
CC1(Br)C=CO1.CSN(N)SO>>CSN(N)SO[C@@H]1C[C@](C)(Br)O1  33.8 ± 0.8  -32.7 ± 0.8
C/C(N=O)=C(\Cl)OCO>>CC1=NOC1(Cl)OCO  25.4 ± 0.6  -10.1 ± 0.6
C/C(N=O)=C(\Cl)OCO>>CC1=NO[C@@H](O)O[C@H]1Cl  71.1 ± 0.7  -32.3 ± 0.7
C=C=C(CN)C(C=C)C=C>>C#C[C@]1(CN)[C@H](C)[C@@H]1C=C  43.4 ± 0.7  1.7 ± 0.7
C=C=C(CN)C(C=C)C=C>>C=CC(C#CC)C=C.C=N  50.5 ± 0.7  21.2 ± 0.7
C=C=C(CN)C(C=C)C=C>>C=C=C(CN)C1(C=C)CC1  62.3 ± 0.7  4.3 ± 0.7
C=C=C(CN)C(C=C)C=C>>C=CC1=C(CN)C(=C)CC1  63.1 ± 0.7  -40.9 ± 0.7
C=C=C(CN)C(C=C)C=C>>C#C.C=C=C(/C=C/C)CN  69.0 ± 0.7  32.9 ± 0.7
C=C=C(SC=O)C(N)CC>>C=C=C(S)C(CC)NC=O  27.7 ± 0.7  -9.1 ± 0.7
C=C=C(SC=O)C(N)CC>>C=C(C=O)C(=S)C(N)CC  42.6 ± 0.7  -10.6 ± 0.7
C=C=C(SC=O)C(N)CC>>CCC(N)C#CCOC=S  45.5 ± 0.7  13.2 ± 0.7
C=C=C(SC=O)C(N)CC>>C#C/C(=C\CC)SC=O.N  51.8 ± 0.7  16.0 ± 0.7
C=C=C(SC=O)C(N)CC>>C/C=C/N.CC#CSC=O  59.3 ± 0.7  22.1 ± 0.7
CS/C=C/C=C/C=C/SC>>CS/C=C/[C@@H]1C=C[C@H]1SC  38.5 ± 0.7  17.1 ± 0.7
C=C(C)C(Cl)(Br)C#N>>C/C(CBr)=C(/Cl)C#N  39.7 ± 2.1  -10.8 ± 0.6
C=C(C)C(Cl)(Br)C#N>>C#CC.N=C=C(Cl)Br  81.3 ± 0.6  62.6 ± 0.6
C=C(C)C(Cl)(Br)C#N>>C=C=C.N=C=C(Cl)Br  83.4 ± 0.6  64.0 ± 0.6
C=C(C)C(Cl)(Br)C#N>>C=C1CN[C]C1(Cl)Br  85.7 ± 2.1  31.7 ± 0.6